Easiest reactions found, calculated (electronic energies, gas phase; relative to separate molecules)

C=C1SC12CN2.N=CCN=N
- N=N/C=C\NC[C@@H]1S[C@@]12CN2: ΔE = -143 ± 3 kJ/mol   barrier 155 ± 3 kJ/mol
- C=C(S/N=N\CC=N)C1CN1: ΔE = -134 ± 3 kJ/mol   barrier 161 ± 9 kJ/mol